Computed reactions, easiest found (gas phase, electronic energies; products apart; closed-shell steps only; from a machine-learned potential)

reaction, barrier, reaction energy (kJ/mol)
CC(=O)O[C@H]1CCC[C@@H]1P(C)(C)=O >> C=P(C)(O)C1CCCC1OC(C)=O  240 ± 4  156 ± 4
CC(=O)O[C@H]1CCC[C@@H]1P(C)(C)=O >> CC(=O)OC1CCC2C1P2(C)(C)O  287 ± 4  234 ± 4
COP(=O)(OC)O[C@H]1CCC[C@H]1N >> COP1(O)(OC)NC2CCCC2O1  165 ± 4  79 ± 4
COP(=O)(OC)O[C@H]1CCC[C@H]1N >> CCCC(C=N)OP(=O)(OC)OC  415 ± 4  60 ± 4
COP(=O)(OC)O[C@H]1CCC[C@H]1N >> CO[PH]1(OC)OC2CCC(N)C2O1  493 ± 5  167 ± 4
CC(=O)[C@H]1CCC[C@@H]1C(=O)OO >> CC(=O)[C@@]12CCC[C@@H]1C(=O)O2.O  205 ± 9  -185 ± 2
CC(=O)[C@H]1CCC[C@@H]1C(=O)OO >> CC(=O)[C@H]1CCC[C@@H]1C(=O)[OH+][O-]  267 ± 2  227 ± 2
COC(=O)[C@H]1CCC[C@@H]1P(C)(C)=O >> CO/C(O)=C1\CCCC1P(C)(C)=O  192 ± 4  102 ± 4
COC(=O)[C@H]1CCC[C@@H]1P(C)(C)=O >> C=P1(C)OC(O)(OC)C2CCCC21  273 ± 4  201 ± 4